Loss of methanethiol: 6 computed examples (gas phase, electronic energies; products apart; closed-shell steps only; from a machine-learned potential, ±0.7 kcal/mol)

reaction energy in kcal/mol
C=C(S)[C@H]1C[C@]1(OC)SC | C=C(S)C1C=C1OC.CS | 48.9
CS/C=C(\O)[Si](C)(C)Cl | CS.C[Si](C)(Cl)C=C=O | 9.7
CSCCC(N)NN | C=CC(N)NN.CS | 25.0
CS[C@]1([C@H](C)C=O)CS[C@H]1[SiH3] | C/C(C=O)=C1\CSC1[SiH3].CS | 14.4
C[Si@H](CS)[C@@]1(C)CCCO1 | C=[SiH]C1(C)CCCO1.CS | 55.0
C[C@H]1C=C[C@](C)(CS)N1 | CS.Cc1ccc(C)[nH]1 | -3.1